Calculated start, saddle point and product (electronic energies, gas phase; ±3 kJ/mol)

CC(C)OC(F)N=S → CC(C)=O.F/C=N/S (loss of acetone)

16
reactant, positions in Å
C -1.38 0.25 -0.84
C -0.20 -0.41 -0.16
C 0.32 -1.61 -0.91
O 0.91 0.51 -0.08
C 0.83 1.40 0.95
F 1.42 2.56 0.56
N 1.65 0.88 2.05
S 0.85 0.37 3.30
H -2.21 -0.45 -0.90
H -1.10 0.55 -1.85
H -1.71 1.14 -0.30
H -0.48 -0.71 0.86
H 0.65 -1.31 -1.90
H 1.16 -2.06 -0.39
H -0.47 -2.35 -1.02
H -0.19 1.62 1.27

16
transition state, 109 kJ/mol above the reactant
C -1.51 0.15 -0.46
C -0.08 -0.29 -0.33
C 0.31 -1.65 -0.85
O 0.86 0.61 -0.43
C 1.06 1.69 0.82
F 1.96 2.50 0.27
N 1.54 0.89 1.78
S 0.29 0.02 2.40
H -2.19 -0.63 -0.14
H -1.71 0.38 -1.51
H -1.70 1.05 0.12
H -0.08 -0.59 1.08
H 0.32 -1.61 -1.94
H 1.30 -1.91 -0.50
H -0.41 -2.41 -0.54
H 0.08 2.16 0.90

16
product, -71 kJ/mol relative to the reactant
C -2.11 -0.05 -1.17
C -0.69 -0.41 -0.84
C -0.16 -1.70 -1.40
O -0.00 0.30 -0.13
C 2.20 1.91 1.76
F 3.08 2.86 1.45
N 2.18 1.47 2.93
S 1.07 0.27 3.37
H -2.78 -0.83 -0.82
H -2.23 0.01 -2.25
H -2.37 0.90 -0.72
H 0.43 0.09 2.20
H -0.25 -1.69 -2.49
H 0.87 -1.85 -1.11
H -0.77 -2.54 -1.05
H 1.58 1.62 0.92

Changing bonds at start, saddle and product (Å; atoms numbered as listed): C2–H12 1.09, 1.44, 3.28; O4–C5 1.37, 1.67, 3.32; S8–H12 2.98, 1.51, 1.35


C=NC(OC)C(=O)CC → C=O.CCC(=O)/C=N/C (loss of formaldehyde)

20
reactant, positions in Å
C -0.21 -0.58 2.60
N -0.69 -0.39 1.45
C 0.16 -0.77 0.33
O -0.60 -1.26 -0.73
C -1.22 -2.50 -0.43
C 0.88 0.50 -0.13
O 1.99 0.72 0.28
C 0.11 1.43 -1.03
C 0.84 2.73 -1.29
H -0.78 -0.28 3.47
H 0.77 -1.04 2.77
H 0.92 -1.50 0.63
H -1.73 -2.82 -1.33
H -1.94 -2.39 0.38
H -0.47 -3.24 -0.15
H -0.10 0.88 -1.96
H -0.86 1.58 -0.57
H 0.25 3.37 -1.95
H 1.02 3.27 -0.36
H 1.80 2.55 -1.77

20
transition state, 187 kJ/mol above the reactant
C -0.97 -1.29 2.02
N -0.58 -0.19 1.35
C 0.52 -0.41 0.66
O -0.15 -1.44 -0.69
C -0.81 -2.46 -0.23
C 1.10 0.72 -0.16
O 2.31 0.83 -0.22
C 0.14 1.63 -0.86
C 0.81 2.84 -1.47
H -1.91 -1.23 2.56
H -0.22 -1.94 2.48
H 1.27 -1.13 0.99
H -1.80 -2.62 -0.66
H -1.26 -2.10 1.00
H -0.25 -3.35 0.06
H -0.37 1.02 -1.61
H -0.64 1.91 -0.14
H 0.09 3.45 -2.01
H 1.28 3.46 -0.71
H 1.59 2.54 -2.17

20
product, 25 kJ/mol relative to the reactant
C -1.02 -1.58 2.23
N -0.65 -0.53 1.30
C 0.60 -0.31 1.17
O 0.03 -1.27 -2.05
C -0.68 -2.14 -1.62
C 1.10 0.77 0.25
O 2.31 0.91 0.16
C 0.11 1.62 -0.47
C 0.76 2.63 -1.40
H -1.65 -1.15 3.00
H -0.17 -2.08 2.69
H 1.38 -0.87 1.69
H -1.63 -2.41 -2.12
H -1.63 -2.32 1.70
H -0.43 -2.70 -0.71
H -0.57 0.96 -1.00
H -0.51 2.12 0.29
H 0.01 3.24 -1.89
H 1.44 3.28 -0.85
H 1.35 2.11 -2.16

Bond lengths, start to saddle to product (Å; atoms in order): C3–O4 1.39, 1.83, 3.40; C5–H14 1.09, 1.35, 3.45; C1–H14 3.34, 1.34, 1.09


CC(C)=C(CC=O)[SiH2]N → CC(C)=C1CCO[SiH]1N

22
reactant, positions in Å
C -0.84 1.82 -0.83
C 0.21 0.75 -0.76
C 1.34 1.01 -1.72
C 0.13 -0.30 0.09
C 1.23 -1.33 0.21
C 1.90 -1.30 1.56
O 1.58 -0.57 2.47
Si -1.28 -0.54 1.28
N -2.77 -0.61 0.42
H -0.38 2.79 -0.63
H -1.65 1.67 -0.12
H -1.27 1.87 -1.83
H 0.94 1.16 -2.73
H 1.85 1.93 -1.44
H 2.08 0.21 -1.77
H 2.02 -1.24 -0.54
H 0.84 -2.35 0.10
H 2.74 -2.01 1.69
H -1.44 0.54 2.27
H -0.96 -1.80 2.01
H -3.64 -0.62 0.93
H -2.84 -1.19 -0.40

22
transition state, 143 kJ/mol above the reactant
C -0.94 1.76 -1.14
C 0.16 0.75 -1.00
C 1.17 0.77 -2.11
C 0.26 -0.09 0.05
C 1.36 -1.11 0.29
C 1.16 -1.38 1.78
O 1.09 -0.29 2.47
Si -0.80 -0.35 1.56
N -2.39 -0.49 0.95
H -0.52 2.76 -1.19
H -1.65 1.72 -0.32
H -1.49 1.60 -2.08
H 0.67 0.60 -3.07
H 1.65 1.75 -2.17
H 1.94 0.02 -1.99
H 2.36 -0.70 0.16
H 1.24 -2.00 -0.32
H 1.59 -2.28 2.22
H -1.12 0.01 2.94
H -0.14 -1.88 1.69
H -3.19 -0.59 1.55
H -2.61 -0.66 -0.02

22
product, -177 kJ/mol relative to the reactant
C -1.08 1.65 -1.22
C 0.09 0.72 -1.04
C 1.02 0.67 -2.22
C 0.29 0.03 0.10
C 1.47 -0.89 0.37
C 1.05 -1.83 1.51
O 0.24 -1.10 2.43
Si -0.71 0.02 1.67
N -2.35 -0.36 1.40
H -0.72 2.67 -1.36
H -1.76 1.62 -0.38
H -1.64 1.39 -2.12
H 0.47 0.43 -3.13
H 1.47 1.66 -2.37
H 1.83 -0.04 -2.09
H 2.33 -0.30 0.69
H 1.77 -1.47 -0.51
H 1.91 -2.22 2.05
H -0.73 1.23 2.51
H 0.48 -2.67 1.11
H -3.03 -0.23 2.13
H -2.63 -1.07 0.75

Changing bonds at start, saddle and product (Å; atoms numbered as listed): Si8–H20 1.48, 1.67, 2.99; C6–H20 2.95, 1.40, 1.09; O7–Si8 3.10, 2.10, 1.65